Partners for CCC1=CC(=O)NC1=O: lowest calculated barriers found (electronic energies, gas phase; relative to separate molecules; ±0.8 kcal/mol)

| partner | products | barrier (kcal/mol) | reaction energy (kcal/mol) |
|---|---|---|---|
| formonitrile oxide | CC[C@@]12ON=C[C@@H]1C(=O)NC2=O | 10.2 | -43.1 |
| phosphaethene | C/C=C1\C(=O)NC(=O)C1PC | 16.0 | -31.4 |
| vinyl alcohol | CCC1=CC(O)(CC=O)NC1=O | 22.7 | -11.3 |
| dimethylamine | CCC1=CC(O)(N(C)C)NC1=O | 31.3 | -1.7 |
| 2-methoxybutadiene | CCC1=CC2(CC(OC)=CCO2)NC1=O | 32.1 | -12.2 |
| methanethiol | CCC1=CC(=O)NC1(O)SC | 36.7 | -1.3 |